Calculated reaction path (gas phase, no zero-point energy; from a machine-learned potential, ±0.6 kcal/mol)

C[C@H]1OC(N(C)C)=C[C@@H]1O → C[C@H]1OC(=[N+](C)C)C[C@@H]1[O-] ([1,3] hydrogen shift)

Start (Å)
C 0.52 -0.47 2.78
C 0.17 -1.19 1.49
O -0.76 -0.36 0.75
C -0.05 0.19 -0.27
N -0.69 1.20 -0.94
C -2.14 1.11 -1.04
C -0.04 1.64 -2.15
C 1.19 -0.32 -0.43
C 1.38 -1.40 0.57
O 1.41 -2.71 -0.01
H 1.04 0.46 2.55
H 1.17 -1.10 3.38
H -0.38 -0.24 3.35
H -0.34 -2.13 1.68
H -2.56 0.87 -0.07
H -2.45 0.35 -1.76
H -2.53 2.07 -1.36
H 0.99 1.93 -1.93
H -0.56 2.52 -2.53
H -0.03 0.87 -2.93
H 1.91 -0.04 -1.18
H 2.30 -1.34 1.15
H 0.86 -2.67 -0.79

Saddle point (Å), 49.6 kcal/mol above the start
C 0.48 -0.32 2.81
C 0.23 -1.17 1.59
O -0.72 -0.43 0.73
C -0.06 0.08 -0.29
N -0.74 0.86 -1.12
C -2.18 1.02 -0.99
C -0.14 1.27 -2.37
C 1.28 -0.39 -0.42
C 1.45 -1.43 0.70
O 1.36 -2.59 -0.04
H 1.00 0.60 2.54
H 1.12 -0.88 3.50
H -0.44 -0.07 3.32
H -0.27 -2.11 1.82
H -2.48 0.84 0.03
H -2.71 0.33 -1.65
H -2.45 2.04 -1.27
H 0.92 1.43 -2.24
H -0.60 2.20 -2.69
H -0.29 0.51 -3.14
H 2.07 0.26 -0.76
H 2.37 -1.31 1.29
H 1.20 -1.49 -1.02

Product (Å), +31.8 kcal/mol from the start
C 0.76 0.06 2.83
C 0.31 -0.89 1.75
O -0.67 -0.18 0.88
C -0.10 0.08 -0.26
N -0.85 0.49 -1.25
C -2.30 0.51 -1.16
C -0.29 0.83 -2.55
C 1.36 -0.13 -0.23
C 1.35 -1.38 0.72
O 0.92 -2.42 0.02
H 1.32 0.90 2.42
H 1.42 -0.48 3.51
H -0.08 0.44 3.40
H -0.25 -1.74 2.13
H -2.61 0.20 -0.17
H -2.71 -0.17 -1.91
H -2.66 1.52 -1.36
H 0.79 0.86 -2.50
H -0.67 1.80 -2.86
H -0.60 0.08 -3.28
H 1.84 0.77 0.16
H 2.34 -1.47 1.23
H 1.79 -0.42 -1.19

Bond lengths, start to saddle to product (Å; atoms in order): O10–H23 0.96, 1.48, 2.50; C8–H23 2.40, 1.26, 1.08


CC(C)NC(N)=S → CC(C)/N=C(\N)S ([1,3] hydrogen shift)

Start (Å)
N -0.78 0.61 -0.17
C -0.32 1.85 -0.44
S -1.29 3.20 -0.36
N 1.00 1.94 -0.77
C -0.01 -0.62 -0.08
C -0.97 -1.79 -0.14
C 0.83 -0.66 1.19
H -1.74 0.60 0.12
H 1.52 1.13 -1.05
H 1.28 2.83 -1.13
H 0.65 -0.67 -0.95
H -1.55 -1.76 -1.06
H -0.43 -2.73 -0.10
H -1.66 -1.76 0.70
H 1.47 0.22 1.27
H 0.18 -0.69 2.07
H 1.46 -1.55 1.20

Saddle point (Å), 37.4 kcal/mol above the start
N -0.74 0.60 -0.08
C -0.21 1.74 -0.44
S -1.44 2.95 -0.29
N 1.06 1.96 -0.83
C 0.00 -0.66 -0.05
C -0.98 -1.80 -0.18
C 0.82 -0.76 1.24
H -1.85 1.43 0.10
H 1.65 1.18 -1.06
H 1.27 2.84 -1.27
H 0.68 -0.69 -0.91
H -1.55 -1.72 -1.10
H -0.46 -2.76 -0.17
H -1.68 -1.78 0.66
H 1.51 0.08 1.33
H 0.15 -0.75 2.10
H 1.39 -1.69 1.25

Product (Å), +14.7 kcal/mol from the start
N -0.82 0.47 0.01
C -0.37 1.60 -0.34
S -1.41 3.04 -0.26
N 0.92 1.93 -0.73
C 0.07 -0.69 -0.05
C -0.78 -1.93 -0.21
C 0.91 -0.76 1.22
H -2.49 2.32 0.04
H 1.50 1.16 -1.02
H 1.00 2.74 -1.33
H 0.74 -0.63 -0.92
H -1.38 -1.87 -1.12
H -0.16 -2.83 -0.27
H -1.46 -2.03 0.63
H 1.53 0.13 1.34
H 0.26 -0.84 2.09
H 1.56 -1.63 1.20

Bond lengths, start to saddle to product (Å; atoms in order): N1–H8 1.01, 1.40, 2.50; S3–H8 2.68, 1.62, 1.34